Calculated relative energies of isomers, kcal/mol (gas phase, electronic energies; best shapes found)

isomer,energy
C/C=C\C=C(/C)CC,0.0
C/C=C/C/C(C)=C/C,2.9 ± 0.3
C=C(CC)C/C=C/C,4.0 ± 0.3
C=C[C@H]1C[C@]1(C)CC,10.3 ± 0.3

isomer,energy
COC1=[S+][BH2-]C(C)C1,0.0
C=C(OC)[S+]1[BH2-]C1C,23.3 ± 0.6
C=C[BH2-]/[S+]=C(\C)OC,27.5 ± 0.6
C=C[BH2-]/[S+]=C(/C)OC,28.8 ± 0.6
C=C([BH2-]/[S+]=C/C)OC,30.2 ± 0.6
[CH2-]/[O+]=C(\C)[S+]1[BH2-]C1C,66.2 ± 0.6

isomer,energy
C=NCC(C=O)C(C)=O,0.0
C=C1ON2C[C@H](O)[C@@H]1C2,30.2 ± 0.7
C=C1ON(C)CC1C=O,35.5 ± 0.7
C=C1ON(C)C/C1=C\O,41.7 ± 0.7

isomer,energy
C=C/C=C(/Cl)C=N,0.0
ClC1=CN[C@H]2C[C@@H]12,1.9 ± 0.5
ClC1=CCC=[NH+][CH-]1,8.7 ± 0.5